Isomers by computed energy, kJ/mol (electronic energies, gas phase; best shapes found)

isomer,energy
CC1=C[C@@H](OCCF)[C@H](C)N1,0
CC/C(=C\C(C)=N)OCCF,17 ± 3
C=CC(CC(C)=N)OCCF,47 ± 3
CC#C[C@@H](OCCF)[C@H](C)N,120 ± 3

---

isomer,energy
CN1[SiH2]N(S)[C@](O)(CO)[C@@H]1N,0
C=N[C@@H](N)[C@@](O)(CO)N([SiH3])S,136 ± 3
C=NC(N)C(O)(CO)[NH+]([SiH3])[S-],172 ± 3

---

isomer,energy
CC1CCC=C1SS,0
C=C/C=C(\CC)SS,61 ± 2
CCC1(C2CC2)SS1,83 ± 2
CC(S)C(=S)C1CC1,91 ± 2
C/C=C(\SS)C1CC1,101 ± 2

---

isomer,energy
C=CNC(=S)C(F)Br,0
F/C(Br)=C1\NCCS1,9 ± 2
FC(Br)=C=NCCS,146 ± 2
F/C(Br)=C1\[NH2+]C[CH-]S1,312 ± 2

---

isomer,energy
CC1=CC(=S=S)CCO1,0
CC1=CC(SS)=CCO1,24 ± 3
C=C1C=C(SS)CCO1,26 ± 3
C=C/C(=C\C(C)=O)SS,39 ± 3
C[C@@]12C[C@]1(SS)C=CO2,72 ± 3

---

isomer,energy
CC1O/C(=C/S)N1C,0
C=NC(C)O/C=C/S,6 ± 2
CC(O)N(C)C=C=S,16 ± 2
C[C@@H]1O[C@H](C=S)N1C,31 ± 2

---

isomer,energy
C=C1[C@@H](C)CO[C@]1(C)NO,0
C=C(C)C(=C)C(C)(O)NO,24 ± 3
C=C(C)C(=C)C(C)(O)[NH2+][O-],90 ± 3

---

isomer,energy
C=CC1=C[C@@]2(C)C[C@H]2[SiH2]O1,0
C=C=C1C=C(C)C(C)[SiH2]O1,54 ± 3
C#CC1=C[C@@H](C)[C@H](C)[SiH2]O1,69 ± 3
C=C[C@@]12C=C(C)[C@H](C)[Si@@H]1O2,93 ± 3

---

isomer,energy
CC1CC(=O)S1,0
C/C=C\C(=O)S,33 ± 2
CC(S)C=C=O,82 ± 2
CC1C=C(O)S1,102 ± 2
CC([S-])CC#[O+],225 ± 9

---

isomer,energy
[NH+]#CC=C=O,0
N#CCC#[O+],71 ± 1
N#CC=C=[OH+],228 ± 1
N#CC1=[O+]C1,269 ± 2
N#CC1C=[O+]1,275 ± 1